Easiest reactions found, calculated (gas phase, electronic energies; products apart)

**C/C=C/CC(C)O**
1. C=CCC.CC=O; barrier 47.7 ± 0.3 kcal/mol; ΔE = 17.4 ± 0.3 kcal/mol  (loss of acetaldehyde)
2. C=CCC.C=CO; barrier 64.5 ± 0.3 kcal/mol; ΔE = 26.7 ± 0.3 kcal/mol
3. C=CC/C=C/C.O; barrier 71.3 ± 0.3 kcal/mol; ΔE = 17.1 ± 0.3 kcal/mol  (loss of water)
4. C/C=C\C=C\C.O; barrier 72.7 ± 0.3 kcal/mol; ΔE = 11.4 ± 0.3 kcal/mol  (loss of water)
5. C[C@H]1CC[C@@H](C)O1; barrier 73.5 ± 0.3 kcal/mol; ΔE = -9.9 ± 0.3 kcal/mol
6. C/C=C/C.CC=O; barrier 89.6 ± 0.3 kcal/mol; ΔE = 15.0 ± 0.3 kcal/mol  (loss of acetaldehyde)


**C[C@H]1C(P)=C(O)OC[C@@H]1[SiH3]**
1. C[C@@H](C(P)=C=O)[C@@H]([SiH3])CO; barrier 49.1 ± 0.7 kcal/mol; ΔE = 15.9 ± 0.7 kcal/mol


**CO[C@H](Br)[C@H](C)O**
1. Br.CO/C=C(\C)O; barrier 41.0 ± 0.5 kcal/mol; ΔE = 24.3 ± 0.5 kcal/mol  (loss of hydrogen bromide)
2. CBr.CC(O)C=O; barrier 72.7 ± 0.6 kcal/mol; ΔE = 8.0 ± 0.5 kcal/mol  (loss of bromomethane)
3. C=CC(Br)OC.O; barrier 74.0 ± 0.5 kcal/mol; ΔE = 17.7 ± 0.5 kcal/mol  (loss of water)
4. C/C=C(/Br)OC.O; barrier 77.2 ± 0.5 kcal/mol; ΔE = 18.1 ± 0.5 kcal/mol  (loss of water)
5. CO[C@@H](C)[C@H](O)Br; barrier 78.9 ± 0.5 kcal/mol; ΔE = 4.0 ± 0.5 kcal/mol
6. CC=O.COCBr; barrier 96.7 ± 0.5 kcal/mol; ΔE = 18.9 ± 0.5 kcal/mol  (loss of acetaldehyde)